Calculated reaction path (gas phase, electronic energies; machine-learned potential, ±0.8 kcal/mol)

COC(=C=S)C1=CNCC1C → COC(=C=S)[C@]1(C=N)C[C@H]1C ([1,3] shift of a group)

22
reactant, positions in Å
C 3.513 -0.034 -0.572
O 2.313 0.470 -0.009
C 1.217 -0.330 -0.184
C 1.248 -1.473 -0.867
S 1.201 -2.810 -1.675
C 0.002 0.147 0.437
C -0.099 1.224 1.233
N -1.377 1.386 1.779
C -2.204 0.266 1.288
C -1.364 -0.465 0.214
C -1.869 -0.223 -1.207
H 3.414 -0.157 -1.652
H 3.779 -0.993 -0.123
H 4.282 0.701 -0.355
H 0.689 1.910 1.499
H -1.776 2.305 1.657
H -3.149 0.627 0.885
H -2.421 -0.398 2.123
H -1.359 -1.538 0.415
H -1.902 0.848 -1.412
H -2.874 -0.629 -1.330
H -1.221 -0.690 -1.947

22
transition state, 61.6 kcal/mol above the reactant
C 3.486 -0.388 0.013
O 2.256 0.295 0.205
C 1.128 -0.416 -0.106
C 1.203 -1.621 -0.706
S 1.264 -3.093 -1.212
C -0.114 0.206 0.211
C -0.156 1.480 0.824
N -1.157 1.839 1.576
C -2.265 -0.310 1.058
C -1.428 -0.436 -0.143
C -2.061 0.184 -1.382
H 3.604 -0.695 -1.028
H 3.545 -1.264 0.659
H 4.265 0.318 0.276
H 0.663 2.164 0.601
H -1.177 2.852 1.693
H -3.174 0.271 1.061
H -1.941 -0.762 1.982
H -1.229 -1.498 -0.330
H -2.248 1.242 -1.206
H -3.014 -0.302 -1.600
H -1.409 0.084 -2.248

22
product, 15.9 kcal/mol relative to the reactant
C 3.110 -0.696 1.257
O 1.859 -0.032 1.174
C 1.040 -0.481 0.174
C 1.356 -1.444 -0.677
S 1.638 -2.605 -1.686
C -0.250 0.239 0.088
C -0.114 1.675 -0.266
N -0.989 2.542 0.053
C -1.352 -0.176 1.039
C -1.466 -0.551 -0.398
C -2.506 0.073 -1.284
H 3.676 -0.571 0.333
H 2.968 -1.760 1.450
H 3.642 -0.238 2.084
H 0.791 1.922 -0.828
H -0.724 3.457 -0.303
H -1.973 0.638 1.387
H -1.101 -0.937 1.763
H -1.230 -1.581 -0.632
H -2.697 1.104 -0.999
H -3.439 -0.484 -1.199
H -2.197 0.053 -2.329

Bond lengths, start to saddle to product (Å; atoms in order): N8–C9 1.48, 2.47, 2.91; C6–C9 2.37, 2.37, 1.51


C=C/C(BC)=N\CNCC → C=C[BH-](C)C#[N+]CNCC ([1,2] shift of a group)

25
reactant, positions in Å
C 3.801 0.039 0.522
C 2.527 -0.011 0.111
C 1.361 0.263 0.974
B 1.509 0.743 2.471
C 0.278 1.153 3.319
N 0.141 0.130 0.562
C -0.131 -0.306 -0.791
N -1.554 -0.527 -0.918
C -1.968 -0.732 -2.296
C -3.474 -0.866 -2.384
H 4.062 0.286 1.539
H 4.608 -0.172 -0.164
H 2.337 -0.267 -0.924
H 2.595 0.822 2.961
H 0.324 2.242 3.442
H 0.336 0.753 4.332
H -0.675 0.900 2.862
H 0.242 0.460 -1.494
H 0.385 -1.243 -1.027
H -2.034 0.269 -0.516
H -1.626 0.078 -2.958
H -1.492 -1.648 -2.653
H -3.963 0.050 -2.047
H -3.821 -1.685 -1.757
H -3.788 -1.052 -3.410

25
transition state, 20.9 kcal/mol above the reactant
C 1.764 1.660 0.275
C 2.119 0.428 0.651
C 0.974 -0.655 1.395
B 1.818 -0.068 2.463
C 1.313 1.115 3.383
N 0.154 -1.291 0.729
C -0.055 -1.199 -0.703
N -1.411 -0.768 -0.961
C -1.813 -0.998 -2.342
C -3.180 -0.396 -2.598
H 0.964 2.191 0.773
H 2.281 2.181 -0.523
H 2.926 -0.091 0.151
H 2.824 -0.666 2.698
H 2.091 1.855 3.564
H 1.042 0.689 4.353
H 0.426 1.625 3.007
H 0.698 -0.550 -1.170
H 0.056 -2.205 -1.109
H -1.497 0.217 -0.739
H -1.090 -0.595 -3.066
H -1.849 -2.078 -2.495
H -3.152 0.690 -2.495
H -3.904 -0.786 -1.884
H -3.522 -0.626 -3.605

25
product, 0.0 kcal/mol relative to the reactant
C 3.166 2.685 1.081
C 3.099 1.350 1.012
C 1.196 -0.315 0.700
B 2.046 0.440 1.815
C 1.004 1.235 2.767
N 0.584 -0.849 -0.123
C -0.184 -1.441 -1.171
N -1.551 -0.998 -1.078
C -2.394 -1.652 -2.076
C -3.807 -1.112 -1.993
H 2.469 3.254 1.684
H 3.923 3.251 0.553
H 3.848 0.863 0.389
H 2.599 -0.481 2.384
H 1.563 1.722 3.568
H 0.270 0.579 3.239
H 0.454 2.018 2.238
H 0.319 -1.189 -2.111
H -0.152 -2.522 -1.041
H -1.588 0.007 -1.205
H -2.003 -1.524 -3.095
H -2.389 -2.722 -1.862
H -3.824 -0.042 -2.195
H -4.218 -1.278 -1.000
H -4.447 -1.600 -2.725

Changing bonds at start, saddle and product (Å; atoms numbered as listed): C2–C3 1.48, 1.74, 2.55; C2–B4 2.68, 1.90, 1.61